Loss of hydrogen fluoride, calculated (electronic energies, gas phase; products apart; closed-shell steps only; ±0.6 kcal/mol)

(reaction energy, barrier; kcal/mol)
CC(C)C(=N)C(F)CBr>>CC(C)C(=N)/C=C/Br.F  12.8  64.2
FC1(F)CCOC1[SiH3]>>F.FC1=C([SiH3])OCC1  20.7  68.5
C/N=C(/C)C(C)NCF>>C=NC(C)/C(C)=N\C.F  15.4  42.7
N[C@H]1[C@@H](Cl)[C@]1(C=O)OF>>F.N[C]C(Cl)C(=O)C=O  -52.6  9.9
C=C(F)OC#N>>C#COC#N.F  43.2  88.5